Easiest reactions found, calculated (electronic energies, gas phase; reactants and products apart; closed-shell steps only; from a machine-learned potential)

CN1CSC1(F)F

| product | barrier (kJ/mol) | reaction energy (kJ/mol) |
|---|---|---|
| C=[N+](C)C(F)(F)[S-] | 138 ± 2 | 82 ± 2 |
| C[N+](C[S-])=C(F)F | 181 ± 2 | 152 ± 2 |
| C[N+]1=CS[C-]1F.F | 203 ± 2 | 200 ± 2 |


BO/C(C)=C\C(Cl)CN

| product | barrier (kJ/mol) | reaction energy (kJ/mol) |
|---|---|---|
| CC1=[O+][BH2-][C@H]1[C@H](Cl)CN | 111 ± 3 | 86 ± 3 |
| BOC(=C)/C=C/CN.Cl | 184 ± 3 | 78 ± 3 |
| BOC(C)/C=C/Cl.C=N | 244 ± 3 | 116 ± 3 |
| BO[C-](C)/C=C(/Cl)C[NH3+] | 271 ± 3 | 239 ± 3 |


N[C@H]1C(=O)CO[C@]1(F)C=O

| product | barrier (kJ/mol) | reaction energy (kJ/mol) |
|---|---|---|
| N=C1[C@@H](O)CO[C@]1(F)C=O | 200 ± 3 | 41 ± 3 |
| N=CC(=O)CO/C(F)=C\O | 262 ± 3 | 136 ± 3 |
| NC1=C([O-])C[OH+]C1(F)C=O | 311 ± 3 | 217 ± 3 |
| NC(C(=O)C=O)C(=O)CF | 344 ± 3 | 31 ± 3 |
| O=C1CO[C@@]2(F)[C@H]1N[C@H]2O | 349 ± 3 | 193 ± 3 |
| N[C@H]1C(O)=CO[C@]1(F)C=O | 358 ± 3 | 41 ± 3 |


C=CON(C)S.C=NC#CPC

| product | barrier (kJ/mol) | reaction energy (kJ/mol) |
|---|---|---|
| CPC1=C=NCC(ON(C)S)C1 | 124 ± 4 | -102 ± 4 |


CCN(CS)CC(C)N

| product | barrier (kJ/mol) | reaction energy (kJ/mol) |
|---|---|---|
| CC[NH+](C[S-])CC(C)N | 111 ± 3 | 52 ± 3 |


CN(C)C(CN)CO

| product | barrier (kJ/mol) | reaction energy (kJ/mol) |
|---|---|---|
| C=C(CO)N(C)C.N | 302 ± 2 | 41 ± 2 |
| C=C(CN)N(C)C.O | 319 ± 2 | 30 ± 2 |
| C=N.CN(C)CCO | 404 ± 2 | 89 ± 2 |
| C=O.CN(C)CCN | 407 ± 2 | 83 ± 2 |


CC/C=N/CN.CCCC(=O)F

| product | barrier (kJ/mol) | reaction energy (kJ/mol) |
|---|---|---|
| CC/C=N/CNC(=O)CCC.F | 96 ± 4 | -41 ± 4 |
| CCC[C@H](F)O[C@@H](CC)/N=C\N | 183 ± 4 | -32 ± 4 |


O=C=C=CC1CCCO1

| product | barrier (kJ/mol) | reaction energy (kJ/mol) |
|---|---|---|
| O=C=C/C=C\CCC=O | 175 ± 2 | -73 ± 2 |
| O=C=C=C=CCCCO | 286 ± 2 | 54 ± 2 |
| O=CC1=C[C@H]2C[C@@H]1CO2 | 327 ± 2 | -98 ± 2 |
| C=CCC(O)C=C=C=O | 355 ± 2 | 37 ± 2 |